Calculated relative energies of isomers, kcal/mol (gas phase, no zero-point energy; best shapes found; from a machine-learned potential)

isomer,energy
CC(C)[C@H](C=S)C[C@@H](C)Br,0.0
CC(C)C(C=S)CCCBr,2.0 ± 0.7
CC(C)C1[CH-][SH+]CC(Br)C1,41.6 ± 0.7

isomer,energy
CC1N=CCO1,0.0
C/C=N/CC=O,6.3 ± 0.4
C=CNCC=O,8.9 ± 0.4
C/C=N/C=C/O,10.3 ± 0.4
C/C=[NH+]/C=C\[O-],18.5 ± 0.4
C=CN1CC1O,29.8 ± 0.4

isomer,energy
C=C(C)C(C)(OC)SC=O,0.0
C=C1CO[C@H](S)[C@@]1(C)OC,6.3 ± 0.7
CO/C(C)=C(/C)COC=S,8.2 ± 0.7

isomer,energy
CC1=C[C@H](C)N=N[Si@@H](O)O1,0.0
CC(=O)/C=C(C)/N=N\[SiH2]O,40.6 ± 0.7
C/C([O-])=C/C(C)=N/[NH+]=[SiH]\O,52.9 ± 2.1
CC(=O)CC(C)=[N+]=N[SiH2][O-],59.7 ± 0.7

isomer,energy
CC1=C[C@]2(C)C[C@@H]2O1,0.0
CC(C)=C=C(C)C=O,1.7 ± 0.3
CC#CC(C)(C)C=O,7.5 ± 0.3
CC1=C(C)C1(C)C=O,17.4 ± 0.3
CC1=C=C(C)C(C)O1,34.8 ± 0.3
C=C=C1C(O)C1(C)C,36.1 ± 0.3

isomer,energy
N=C1C=C(Br)CC1,0.0
CC(Br)/C=C\C#N,1.8 ± 0.5
CC/C(Br)=C\C#N,2.2 ± 0.5
C/C=C(/Br)C=C=N,27.3 ± 0.5
C/C=C(\Br)C=C=N,28.0 ± 0.5
C=C(Br)C=C=NC,33.2 ± 0.5
CCC(Br)=C=C=N,39.8 ± 0.5